Computed reactions, easiest found (gas phase, no zero-point energy; reactants and products apart; closed-shell steps only)

Reactions of C[C@H]1O[C@@H](CS)[C@H]1CCl

| product | barrier (kJ/mol) | reaction energy (kJ/mol) | kind |
|---|---|---|---|
| C[C@H]1SC[C@H](O)[C@H]1CCl | 241 ± 3 | -103 ± 3 |  |
| C/C=C\CCl.O=CCS | 256 ± 3 | 41 ± 3 | retro-[2+2] cycloaddition |
| CC=O.SC/C=C\CCl | 258 ± 3 | 37 ± 3 | retro-[2+2] cycloaddition |
| C[C@@H](O)[C@@H](/C=C/S)CCl | 266 ± 3 | -26 ± 3 |  |
| C=C[C@H](CCl)[C@@H](O)CS | 280 ± 3 | -22 ± 3 |  |

Reactions of C/C(CN)=C(\C)C(C)(O)C=S

| product | barrier (kJ/mol) | reaction energy (kJ/mol) | kind |
|---|---|---|---|
| C/C(O)=C/S.C=C=C(C)CN | 307 ± 4 | 111 ± 3 |  |
| C[C@H](CN)[C@]1(C)O[C@@]1(C)C=S | 323 ± 3 | 23 ± 3 |  |
| C[C@H]([C@@](C)(O)C=S)[C@@]1(C)CN1 | 327 ± 3 | 18 ± 3 |  |

Reactions of OB1C=CCO1

| product | barrier (kJ/mol) | reaction energy (kJ/mol) | kind |
|---|---|---|---|
| O[B-]1=CCC=[O+]1 | 243 ± 2 | 225 ± 2 | [1,2] hydrogen shift |
| C=CCOB=O | 299 ± 2 | 111 ± 2 |  |
| O[BH-]1C=CC=[O+]1 | 412 ± 2 | 184 ± 2 | hydrogen shift |
| C#CCOBO | 454 ± 2 | 189 ± 2 |  |
| C#CB(O)OC | 463 ± 9 | 122 ± 2 |  |

Reactions of NN/C=C(\N)O.O=C1C2=C1C2

| product | barrier (kJ/mol) | reaction energy (kJ/mol) | kind |
|---|---|---|---|
| NN[C@H](C(N)=O)[C@]12C[C@H]1C2=O | -16 ± 4 | -372 ± 3 | addition |
| N=C(O)C(NN)C1(O)C2=C1C2 | 126 ± 3 | -49 ± 3 | addition |

Reactions of C[C@H](F)[C@@H]1NCCS1

| product | barrier (kJ/mol) | reaction energy (kJ/mol) | kind |
|---|---|---|---|
| CC(F)/C=N\CCS | 229 ± 2 | 74 ± 2 |  |
| C=N[C@H](SC)[C@H](C)F | 413 ± 2 | 75 ± 2 |  |

Reactions of [NH2+]=C(CCC(=O)O)O[B-](F)(F)F

| product | barrier (kJ/mol) | reaction energy (kJ/mol) | kind |
|---|---|---|---|
| NC1([OH+][B-](F)(F)F)CC=C(O)O1 | 269 ± 4 | 205 ± 4 |  |
| CCC(=O)O.FB(F)F.N=C=O | 420 ± 4 | 160 ± 4 |  |
| [C-]#[O+].[NH2+]=C(CCO)O[B-](F)(F)F | 485 ± 4 | 128 ± 4 | loss of carbon monoxide |

Reactions of CNN(S)C#CC1C=C1C

| product | barrier (kJ/mol) | reaction energy (kJ/mol) | kind |
|---|---|---|---|
| C[NH2+]N([S-])C#CC1C=C1C | 123 ± 3 | 86 ± 3 | [1,3] hydrogen shift |
| C=N.CC1=CC1C=C=NS | 143 ± 3 | -78 ± 3 |  |
| CC1=CC1=C=C=NS.CN | 277 ± 3 | -39 ± 3 | loss of methylamine |

Reactions of CC(=O)[Si@H]1CC[C@H]1S

| product | barrier (kJ/mol) | reaction energy (kJ/mol) | kind |
|---|---|---|---|
| C/C(O)=[SiH]/CCC=S | 168 ± 2 | 138 ± 2 |  |